Lowest calculated barriers found (gas phase, electronic energies; reactants and products apart)

reaction, barrier, reaction energy (kcal/mol)
B[C@](C)(C(=O)CC)[C@@](C)(F)S>>B/C(C)=C(/O)CC.CC(F)=S,33.8 ± 0.8,+14.0 ± 0.8
B[C@](C)(C(=O)CC)[C@@](C)(F)S>>CCC(=O)C1(C)[BH2-]C(C)(F)[SH+]1,42.8 ± 0.8,+15.2 ± 0.8
B[C@](C)(C(=O)CC)[C@@](C)(F)S>>BF.CC/C(O)=C(\C)C(C)=S,52.0 ± 0.8,-15.5 ± 0.8
B[C@](C)(C(=O)CC)[C@@](C)(F)S>>BC(C)(C(=O)CC)C(F)=S.C,91.8 ± 2.2,+15.9 ± 0.8
ClCN1C(Br)=CCCC1Br>>Br.ClCN1C=CCC=C1Br,33.2 ± 0.7,+19.0 ± 0.7
ClCN1C(Br)=CCCC1Br>>C=C/C(Br)=N/CCl.C=CBr,60.0 ± 0.7,+41.4 ± 0.7
ClCN1C(Br)=CCCC1Br>>ClC/N=C(\Br)CC/C=C/Br,79.7 ± 0.7,+14.2 ± 0.7
C#CB(N)CC.CC(N)C1=NN1>>CCB(N)/C=C/N1N=C1C(C)N,20.4 ± 0.8,-27.9 ± 0.8
C#CB(N)CC.CC(N)C1=NN1>>C=C(B(N)CC)N1N=C1C(C)N,23.7 ± 0.8,-28.9 ± 0.8
O=NC=C(S)S>>SC1(S)C=NO1,31.5 ± 0.4,+6.8 ± 0.5
O=NC=C(S)S>>O=N/C=C(/[S-])[SH2+],39.4 ± 0.4,+29.0 ± 0.4
O=NC=C(S)S>>O=NC=C=S.S,47.8 ± 0.5,+24.3 ± 0.5
C=C(C)/C(=C/OCC)OCN>>C=C(C)C(=O)COCC.C=N,40.0 ± 0.8,+9.7 ± 0.8
C=C(C)/C(=C/OCC)OCN>>CCOC1CC(C)=C1OCN,42.4 ± 0.8,+6.2 ± 0.8
C=C(N)C(C)(Cl)C(C)C>>C=C(N)C(=C)C(C)C.Cl,42.4 ± 0.6,+19.2 ± 0.6
C=C(N)C(C)(Cl)C(C)C>>C=C(N)C(C)=C(C)C.Cl,44.6 ± 0.6,+18.8 ± 0.6
C=C(N)C(C)(Cl)C(C)C>>C/C(N)=C(/C)Cl.C=CC,62.3 ± 0.6,+26.1 ± 0.7
C=C(N)C(C)(Cl)C(C)C>>CC(=N)C(C)(Cl)C(C)C,63.3 ± 0.6,-2.5 ± 0.6